Isomers by computed energy, kcal/mol (gas phase, no zero-point energy; best shapes found; from a machine-learned potential)

O=C(F)CC(=O)S  0.0
O=C(S)[C@H]1O[C@@H]1F  34.9 ± 0.5
OC(=S)[C@H]1O[C@@H]1F  37.3 ± 0.5
O[C@H](F)[C@H]1OC1=S  46.2 ± 0.5
O/C(S)=C1/OC1F  65.2 ± 0.5

---

NC[C@H]1C=NS[C@@H]1N  0.0
N=CC(/C=N\S)CN  18.6 ± 0.6
N=CC(CN)CN=S  35.8 ± 2.1

---

CCN(C)SC=O  0.0
OC1CCN(S)C1  0.7 ± 0.5
CN(S)CCC=O  7.5 ± 0.5
CN(S)C/C=C/O  15.3 ± 0.5

---

C[C@@]12CO[C@@](CCl)(OC1)S2  0.0
CC1(O)CO/C(=C/Cl)SC1  7.0 ± 0.7
CC1(CO)CO/C(=C/Cl)S1  7.5 ± 0.7
C/C(=C\O)COC(=S)CCl  11.8 ± 0.7